Isomers, calculated energies in kJ/mol (electronic energies, gas phase; best shapes found; machine-learned potential, ±2 kJ/mol)

isomer,energy
CC(=O)C(C)(P)CS,0
C[C@@](O)(P)[C@@]1(C)CS1,38
C[C@@]1(CS)P[C@]1(C)O,56
C=C(CS)C(C)(O)P,71

isomer,energy
NC1=C2SCCC(Cl)N2C1,0
C=CC(Cl)N(C)C(=S)C=N,5
CN1C(=C=N)SCCC1Cl,9
CN1[C@H](Cl)CCS[C@@]12C=N2,70

isomer,energy
C=C1POC(N)N1C,0
CN/C(C)=P/OC=N,30
C/N=C(\C)POC=N,43
C/N=C(\C)[P-]OC=[NH2+],124

isomer,energy
C=C(C)/N=N/CO,0
CC1=NN(CO)C1,26
C=C(C)/N=N\CO,58

isomer,energy
C/C(C=N)=C/S,0
C=N/C(C)=C\S,38
C=[NH+]/C(C)=C\[S-],50
CC1(C=S)CN1,63

isomer,energy
O=C=C1CCC[SiH2]1,0
O=C1[C@@H]2CC[SiH2][C@H]12,90
OC1=C[C@H]2C[SiH2][C@@H]12,147
CC[SiH2]C1=CC1=O,169
OC1=C2[SiH2]CCC12,202
CCC1C(=O)C1=[SiH2],274

isomer,energy
C=C=CC1=[NH+]C(C)(C)C1,0
CC#CC#[N+]C(C)(C)C,26
CC#CC#[N+]CC(C)C,50
CC#CC1=[N+](C)C1(C)C,132
CC=C=C=[N+]1CC1(C)C,151

isomer,energy
C/N=C(\F)NC,0
C/N=C(/F)NC,14
C=NC(F)NC,49
CN1C(F)N1C,182
C/N=C/N(C)F,225
C/N=[N+](/C)[CH-]F,236
C/N=C\N(C)F,244

isomer,energy
C/C(=C\N)C(N)=O,0
CC(C=O)=C(N)N,24
C[C@H]1C(=O)N[C@@H]1N,42
CC(=C=O)C(N)N,119
CC1=C(O)NC1N,173

isomer,energy
CCCC1=CCCC(N)C1=O,0
NC1CCCC2(CCC2)C1=O,35
C[C@H]1C[C@@]12CCC[C@@H](N)C2=O,39
CCC[C@]12CCC[C@H](N1)C2=O,76
CC/C=C(/CCC)C(=O)C=N,107